Isomers by computed energy, kcal/mol (electronic energies, gas phase; best shapes found; from a machine-learned potential)

C[C@@H]1CCC[C@@]1(C)[C@@H](C)Cl < C=C(C)[C@@](C)(CC)[C@@H](C)Cl < C[C@@H](Cl)[C@]1(C)CCC1(C)C
0.0, 15.5 ± 0.7, 15.6 ± 0.7

C/C(=N\O)c1ccc(N)cc1 < CC(N=O)c1ccc(N)cc1 < C/C(=N\O)C1=CCC(=N)C=C1 < C=C([N-]O)C1C=CC(=[NH2+])C=C1
0.0, 19.5 ± 0.8, 26.1 ± 0.8, 70.8 ± 2.3

C#C/C(C)=C(/C)Cl < C=C=C(C)C(=C)Cl < C#CC(Cl)=C(C)C < CC=C=C=C(C)Cl
0.0, 0.2 ± 0.5, 0.7 ± 0.5, 8.0 ± 0.5

CCc1ncccc1Br < C/C=C1\N=CCC=C1Br < C[C@@H]1C2=N[C@H]1CC=C2Br
0.0, 25.7 ± 0.6, 90.8 ± 0.6

N=C(F)/C(S)=C/CCl < N=C(F)/C(S)=C\CCl < FC1=C(S)C(CCl)N1 < F[C@@]12N[C@H](CCl)[C@@H]1S2 < F[C@@H]1N2[C@@H](CCl)[C@@]12S
0.0, 4.1 ± 0.6, 24.3 ± 0.6, 24.9 ± 0.6, 43.7 ± 0.6

C=C[C@@]1(C)CCC[C@@]1(C)CC < C=CC(C)CCCC(=C)CC < C=CC(C)(CCC)C(=C)CC
0.0, 14.4 ± 0.4, 15.9 ± 0.4

C=C1CP[C@@H](C)[C@]1(N)F < C[C@@]12CP[C@@H](C1)[C@]2(N)F < C=C(CPCC)C(=N)F < C=CCPC(C)C(=N)F < C=CPC/C(C)=C(/N)F
0.0, 4.8 ± 0.6, 9.7 ± 0.7, 13.3 ± 0.6, 22.3 ± 0.6

N#CC/C(=N/O)C1CCC1 < CCC/C=C(\CC#N)N=O < CCC/C=C(/CC#N)N=O < N=C1CC1(N=O)C1CCC1
0.0, 7.4 ± 0.7, 8.2 ± 0.7, 52.7 ± 0.7

OC1=NC(F)(F)NO1 < O=C(F)/N=C(/F)NO < N=C(F)NOC(=O)F < OC1(F)N=C(F)NO1 < O/N=C(F)\N=C(\O)F
0.0, 3.1 ± 0.6, 4.6 ± 0.6, 9.2 ± 0.6, 15.0 ± 0.6

CC1C/C(=N/O)CS1 < C=CC/C(CS)=N/O < C=C/C=C(\CS)NO < C[C@@H]1C[C@@]1(CS)N=O < C=CCC(CS)N=O
0.0, 19.6 ± 0.6, 29.1 ± 0.6, 37.9 ± 0.6, 38.6 ± 0.6